Easiest reactions found, calculated (gas phase, electronic energies; reactants and products apart; closed-shell steps only; ±0.03 eV)

Reactions of CC1(F)N2CCN1CC2
  C=C1N2CCN1CC2.F   Ea = 2.86 eV, reaction energy 1.07 eV  (loss of hydrogen fluoride)
  C=C(F)N1CCNCC1   Ea = 3.29 eV, reaction energy 0.25 eV
  C/C(F)=N/CCN1CC1   Ea = 4.04 eV, reaction energy 0.90 eV
  FC1CN2CCN1CC2   Ea = 5.28 eV, reaction energy 0.13 eV

* * *

Reactions of CCO.O=C(F)Cc1cccs1
  CCOC(O)(F)Cc1cccs1   Ea = 1.45 eV, reaction energy -0.45 eV  (addition)
  CCOC(=O)F.Cc1cccs1   Ea = 3.42 eV, reaction energy -0.34 eV